Loss of formaldehyde: 25 computed examples (gas phase, electronic energies; products apart; closed-shell steps only; from a machine-learned potential)

(barrier, reaction energy; kJ/mol)
CCNC(C)CO | C=O.CCNCC | 420 ± 2 | 95 ± 2
COC(N)C(C)=O | C/C(O)=C/N.C=O | 228 ± 2 | 83 ± 2
CC/C(=C(\CO)NC)C(C)Cl | C=O.CC/C(=C/NC)C(C)Cl | 411 ± 3 | 73 ± 3
COC(CC=O)=C1CC1 | C=C(OC)C1=CC1.C=O | 329 ± 2 | 188 ± 2
CC#CC(=O)/C=C/CO | C=CC(=O)C#CC.C=O | 399 ± 2 | 84 ± 2
CC(=O)OC(=O)/C=C/CO | C=CC(=O)OC(C)=O.C=O | 402 ± 2 | 87 ± 2
CC(=O)NC(=O)/C=C/CO | C=CC(=O)NC(C)=O.C=O | 416 ± 3 | 84 ± 3
C#C/C(=C\C(C)[SiH3])OC | C=C=C=CC(C)[SiH3].C=O | 233 ± 3 | 81 ± 3
O=C(/C=C/CO)CCO | C=C(O)/C=C/CO.C=O | 171 ± 2 | 127 ± 2
COC(O)/C=C/C(=O)C(F)F | C=O.O=C(C/C=C\O)C(F)F | 213 ± 3 | 55 ± 3
O=C(/C=C\CO)CCl | C=CC(=O)CCl.C=O | 406 ± 2 | 82 ± 2
CC(=O)C(=O)/C=C/CO | C=CC(=O)C(C)=O.C=O | 403 ± 2 | 84 ± 2
C=CN(C#CF)OC | C/C=N\C#CF.C=O | 123 ± 3 | -129 ± 2
N#CC(=O)/C=C/C(O)CO | C=O.N#CC(=O)C/C=C/O | 203 ± 3 | 94 ± 3
C=C(C)C(=O)/C=C\CO | C=CC(=O)C(=C)C.C=O | 408 ± 2 | 88 ± 2
O=CPC1C=CCNC1 | C=O.P=C1C=CCNC1 | 269 ± 3 | 99 ± 3
C=C(C)C(CO)[SiH2]O | C=C(C)C[SiH2]O.C=O | 368 ± 2 | 80 ± 2
O=C(/C=C/CO)B(O)O | C=CC(=O)B(O)O.C=O | 399 ± 3 | 86 ± 3
C=NC(N)(CO)OC | C/N=C(\N)OC.C=O | 202 ± 3 | 22 ± 2
O=C(/C=C/CO)CO | C=CC(=O)CO.C=O | 402 ± 2 | 87 ± 1
CC(=O)N=C=CCO | C#C/N=C(/C)O.C=O | 164 ± 2 | 127 ± 2
NC[C@H]1COC[C@@H](CO)P1 | C=O.NCC1COCCP1 | 407 ± 3 | 77 ± 3
O=C(/C=C/CO)C1CC1 | C=CC(=O)C1CC1.C=O | 396 ± 2 | 86 ± 2
O=C(/C=C/CO)c1cccs1 | C=CC(=O)c1cccs1.C=O | 395 ± 3 | 87 ± 3
CC(Br)(C#CCO)CO | C#CC(C)(Br)CO.C=O | 359 ± 3 | 85 ± 3